Easiest reactions found, calculated (gas phase, no zero-point energy; reactants and products apart; from a machine-learned potential)

reaction, barrier, reaction energy (eV)
O=C=C(F)N(F)[C@@H](O)[C@H]1CN1>>O=C1O[C@@H]([C@H]2CN2)N(F)[C@H]1F  2.18 ± 0.04  -1.41 ± 0.03
O=C=C(F)N(F)[C@@H](O)[C@H]1CN1>>[O-][C@H]1C(F)=[N+](F)[C@@H](O)[C@]12CN2  2.18 ± 0.04  0.84 ± 0.03
O=C=C(F)N(F)[C@@H](O)[C@H]1CN1>>O=C=C(F)NF.O=CC1CN1  2.47 ± 0.03  0.75 ± 0.03
CCC(=C=O)ON(C)C>>C=NC.CCC(=O)C=O  0.85 ± 0.09  -1.51 ± 0.03
CCC(=C=O)ON(C)C>>CN(C)OC1(C=O)CC1  2.22 ± 0.03  -0.11 ± 0.03
CCC(=C=O)ON(C)C>>CCC1=C(O)CN(C)O1  3.14 ± 0.03  -0.69 ± 0.03
CCN1CC[BH-](C)[OH+]1>>CCN1CCB(C)O1.[H][H]  1.17 ± 0.02  -0.76 ± 0.02
CCN1CC[BH-](C)[OH+]1>>C.CCN1CCBO1  1.45 ± 0.03  -0.94 ± 0.02
CCN1CC[BH-](C)[OH+]1>>CBON(CC)CC  2.01 ± 0.03  -0.84 ± 0.02
CCSC(F)=S.CS/C(S)=C/Cl>>CCS[C@@](F)(S)[C@@H](Cl)C(=S)SC  1.14 ± 0.04  -0.65 ± 0.04
CCSC(F)=S.CS/C(S)=C/Cl>>CCS[C@@H](F)S[C@H](Cl)C(=S)SC  1.33 ± 0.04  -0.67 ± 0.04
CCSC(F)=S.CS/C(S)=C/Cl>>CCS.CS/C(=C/Cl)SC(F)=S  2.05 ± 0.04  0.28 ± 0.04
CCSC(F)=S.CS/C(S)=C/Cl>>CCSC(=S)[C@@](S)(SC)[C@@H](F)Cl  2.54 ± 0.04  -0.60 ± 0.04
NC1=C[C]OC1=O>>C#CC(=[NH2+])C(=O)[O-]  2.13 ± 0.02  -0.06 ± 0.02
NC1=C[C]OC1=O>>N=C1C[C]OC1=O  3.58 ± 0.02  0.46 ± 0.02
NC1=C[C]OC1=O>>N=C1C=COC1=O  4.30 ± 0.03  -1.82 ± 0.02
F[C@@]1(Cl)C2=C[C@]21Cl>>FC1=C(Cl)C=C1Cl  1.43 ± 0.02  -0.39 ± 0.02
F[C@@]1(Cl)C2=C[C@]21Cl>>FC1=C2[C@H](Cl)[C@@]12Cl  2.21 ± 0.03  0.13 ± 0.02